Easiest reactions found, calculated (electronic energies, gas phase; reactants and products apart; closed-shell steps only; ±0.8 kcal/mol)

reactant: CC1=CCCNC1
product: C=CC(=C)C.C=N
reaction energy: 34 kcal/mol
barrier: 58 kcal/mol

reactant: CC1=CCCNC1
product: C=C(C)CCC=N
reaction energy: 10 kcal/mol
barrier: 82 kcal/mol

reactant: CC1=CCCNC1
product: C=NC/C(C)=C\C
reaction energy: 17 kcal/mol
barrier: 109 kcal/mol

reactant: CC1=CCCNC1
product: C=NCC/C=C/C
reaction energy: 18 kcal/mol
barrier: 110 kcal/mol


reactant: C=CC(=C)OC.CC#CCCl
product: COC1=CCC(C)=C(CCl)C1
reaction energy: -60 kcal/mol
barrier: 26 kcal/mol

reactant: C=CC(=C)OC.CC#CCCl
product: C=C(CCC(C)=C=CCl)OC
reaction energy: -22 kcal/mol
barrier: 30 kcal/mol

reactant: C=CC(=C)OC.CC#CCCl
product: C=C=C(CCl)C(C)C(=C)OC
reaction energy: -24 kcal/mol
barrier: 36 kcal/mol

reactant: C=CC(=C)OC.CC#CCCl
product: C=CC(C)(OC)C(C)=C=CCl
reaction energy: -18 kcal/mol
barrier: 38 kcal/mol


reactant: CC1=NC1CS.NNC1C=C1
product: C[C@@]1([C@@H]2C[C@H]2NN)N=C1CS
reaction energy: -49 kcal/mol
barrier: 23 kcal/mol